Calculated reactions (gas phase, no zero-point energy; products apart; machine-learned potential)

NO[C:1](CO)([OH:2])[Cl:3] → NO[C:1](CO)=[O:2].[ClH:3] (loss of hydrogen chloride): broken C1–Cl3, O2–H4; formed Cl3–H4; barrier 80 ± 2 kJ/mol   ΔE = -3 ± 2 kJ/mol

NO[C:1](O)([Cl:2])[CH2:3]O → NO/[C:1](O)=[CH:3]/O.[ClH:2] (loss of hydrogen chloride): broken C1–Cl2, C3–H4; formed Cl2–H4; barrier 131 ± 2 kJ/mol   ΔE = +113 ± 2 kJ/mol

NO[C:1](O)([Cl:2])[CH2:3][OH:4] → NO[CH:1](O)[CH:3]=[O:4].[ClH:2] (loss of hydrogen chloride): broken C1–Cl2, C3–H5, O4–H6; formed C1–H5, Cl2–H6; barrier 231 ± 2 kJ/mol   ΔE = +65 ± 2 kJ/mol

OC[C:3](O)([O:2][NH2:1])[Cl:4] → OC[C:3](O)=[O:2].[NH2:1][Cl:4] (fragmentation): broken N1–O2, C3–Cl4; formed N1–Cl4; barrier 242 ± 9 kJ/mol   ΔE = -56 ± 2 kJ/mol